Retro-[4+2] cycloaddition, calculated (electronic energies, gas phase; products apart; closed-shell steps only; from a machine-learned potential)

barrier, reaction energy in kcal/mol
CCN1C(=S)C=NNC1O → CC/N=C\O.N=NC=C=S: 68 ± 1, 60 ± 1
CCC[C@H]1C=NC[C@@H](C)S1 → C=N/C=C/CCC.CC=S: 54 ± 1, 41 ± 1
C=NCC1=C=C(C)SCC1 → C=C.C=NCC#CC(C)=S: 45 ± 1, 27 ± 1
CNC1=C=CCCN1 → C=CC#CNC.C=N: 47 ± 1, 27 ± 1
O=C1CSNC(Br)=N1 → C=S.N=C(Br)N=C=O: 43 ± 1, 22 ± 1
CC(=C=S)C1=C(N)CSPO1 → C=C(N)C(=O)C(C)=C=S.P=S: 29 ± 1, 28 ± 1
NOCC1(F)C=CCCC1 → C=C.C=C/C=C(/F)CON: 73 ± 1, 48 ± 1
CC1=C=CN=CC1 → C#CC(=C)C.C#N: 32 ± 1, -4 ± 1
CNC1=C=CCCN1 → C#CC(=N)NC.C=C: 48 ± 1, 12 ± 1
CC1=C(C)ONC(=O)C1 → C=C(C)C(C)=O.N=C=O: 32 ± 2, -26 ± 1
CC1=C[C@H]2C[C@@H]1N=N2 → C#CC.C1=NN=CC1: 59 ± 1, 36 ± 1
CC1=C[C@H]2C[C@@H]1N=N2 → CC1=CCC=C1.N#N: 2 ± 1, -50 ± 1